Calculated relative energies of isomers, kcal/mol (electronic energies, gas phase; best shapes found; from a machine-learned potential, ±0.5 kcal/mol)

| isomer | energy |
|---|---|
| O=C=CC(=O)CO | 0 |
| O=C(O)C#CCO | 16 |
| O=C=C=C(O)CO | 21 |
| O=C(C#CO)CO | 36 |

| isomer | energy |
|---|---|
| C=C1CC1(CC)C(=O)Cl | 0 |
| C=C1C/C1=C(/Cl)OCC | 36 |
| C=C1C=C1C(Cl)OCC | 48 |